Lowest calculated barriers found (gas phase, no zero-point energy; products apart; closed-shell steps only; machine-learned potential)

reaction, barrier, reaction energy (kcal/mol)
NC1(CO)COC1=S -> C=C(N)CO.O=C=S | 40.2 ± 0.6 | -21.8 ± 0.6
NC1(CO)COC1=S -> C=O.NC1=C(S)OC1 | 51.7 ± 0.6 | +44.6 ± 0.6
NC1(CO)COC1=S -> N[C@]12CO[C@@]1(S)OC2 | 55.3 ± 0.6 | +18.6 ± 0.6
NC1(CO)COC1=S -> NC1(COC=S)CO1 | 65.2 ± 0.7 | +10.9 ± 0.6
NC1(CO)COC1=S -> OCC1(CO)NC1=S | 69.5 ± 0.6 | +17.2 ± 0.6
NOCCC/C(S)=C(/F)S -> F.NOCCCC(S)=C=S | 51.8 ± 0.7 | +14.1 ± 0.7
OCN1CN(O)C=C1O -> O.O=C1C=NCN1CO | 24.0 ± 0.7 | -54.6 ± 0.6
OCN1CN(O)C=C1O -> OCN1CN=CC1(O)O | 24.7 ± 0.7 | -44.8 ± 0.6
OCN1CN(O)C=C1O -> C=O.OC1=CN(O)CN1 | 49.9 ± 0.6 | +18.8 ± 0.6
C[SiH2]NCOC(C)C[SiH3] -> C=N.C[SiH2]OC(C)C[SiH3] | 38.4 ± 0.6 | +7.3 ± 0.6
C[SiH2]NCOC(C)C[SiH3] -> C=N[SiH2]C.CC(O)C[SiH3] | 54.5 ± 0.6 | +23.3 ± 0.6
C[SiH2]NCOC(C)C[SiH3] -> C=CC[SiH3].C[SiH2]NCO | 69.6 ± 0.6 | +18.5 ± 0.6
BC(C)=C=C=NCC -> B/C(C)=C/C#N.C=C | 33.0 ± 0.6 | -16.1 ± 0.6
BC(C)=C=C=NCC -> [BH2-]=C(C)C=C=[N+]=CC | 50.7 ± 0.6 | +2.5 ± 0.6
C/C=N/CO -> C=O.CC=N | 46.4 ± 0.3 | +17.8 ± 0.3
C/C=N/CO -> C=NC(C)O | 64.8 ± 0.4 | +0.7 ± 0.3
C/C=N/CO -> C=CNCO | 68.3 ± 0.4 | +2.4 ± 0.3
C/C=N/CO -> C/C=N/C=O.[H][H] | 88.2 ± 0.4 | +19.5 ± 0.3